Calculated reactions (electronic energies, gas phase; relative to separate molecules; from a machine-learned potential)

{"reactant": "CCC1=C(P)C1.OCPC(F)F", "reactions_kcal_mol": [{"product": "CC[C@]1(P(CO)C(F)F)C[C@@H]1P", "barrier": 39.5, "error": 2.2, "type": "addition"}, {"product": "CC[C@]1(OCPC(F)F)C[C@@H]1P", "barrier": 44.6, "error": 0.8, "type": "addition"}]}

---

{"reactant": "CC(C)=C(O)C(N)=C=O", "reactions_kcal_mol": [{"product": "C=C(C)/C(O)=C(/N)C=O", "barrier": 24.0, "error": 0.6, "type": "[1,5] hydrogen shift"}, {"product": "C=C(C)/C(O)=C(/N)[C]O", "barrier": 47.1, "error": 0.7, "type": "[1,6] hydrogen shift"}, {"product": "CC(C)C(=O)C(N)=C=O", "barrier": 58.2, "error": 0.6, "type": "[1,3] hydrogen shift"}]}